Computed reactions, easiest found (gas phase, no zero-point energy; relative to separate molecules; products apart, ions in contact; closed-shell steps only)

product, reaction energy, barrier (kcal/mol)

**C=C(N)C1NO1.S=C1[C@H]2C[C@@H]12**
N[C@@H](CSC1=C2C[C@H]21)[C@H]1NO1	13.1 ± 0.8	42.2 ± 0.8

---

**NPC1=CCCOC1**
N/P=C1/CCCOC1	-2.6 ± 0.6	52.3 ± 0.6
C=CC(=C)PN.C=O	30.1 ± 0.6	54.0 ± 0.6
C=C(CCC=O)PN	1.3 ± 0.6	72.6 ± 0.6
C1COCC2(C1)NP2	9.3 ± 0.6	81.3 ± 0.6
C1=CCOCC1.N=P	34.8 ± 0.6	83.3 ± 0.6
COCCC=C=PN	27.6 ± 0.6	115.4 ± 0.7

---

**CC1=C(N=N)C(=O)C1C**
C/C=C(\C)C(=C=O)N=N	2.4 ± 0.6	30.1 ± 0.6
C=C1/C(=N\N)C(=O)C1C	-3.6 ± 0.6	46.9 ± 0.6
C=C1C([NH+]=N)=C([O-])C1C	9.3 ± 0.7	56.2 ± 0.7
CC(=C=[N+]=[N-])C(C)C=O	7.8 ± 0.7	62.8 ± 0.6
C=CC(C)C(=C=O)N=N	5.7 ± 0.6	76.8 ± 0.6
CC1=C(C)/C(=N/N)C1=O	-11.3 ± 0.6	84.2 ± 0.6
CC1=C(C)C(N=N)=C1O	39.9 ± 0.7	97.7 ± 0.7

---

**C[C@@H]1C(=O)[C@@]2(N)C[C@]1(C)CS2**
C[C@@H]1C(=O)C(N)=C[C@]1(C)CS	10.0 ± 0.8	49.4 ± 2.1
C[C@@H]1C(=O)C(=N)C[C@]1(C)CS	15.8 ± 0.8	57.8 ± 0.8
C[C@@H]1C(=O)C(=[NH2+])C[C@]1(C)C[S-]	50.1 ± 2.1	60.7 ± 2.1
C[C@]12CS[C@](N)(C1)[C@]2(C)C=O	31.4 ± 0.8	76.4 ± 0.8
CC1=C(O)[C@@]2(N)C[C@]1(C)CS2	15.7 ± 0.8	81.3 ± 0.8
C[C@@H]1C(O)=C(N)C[C@]1(C)C=S	28.4 ± 0.8	95.4 ± 2.1

---

**CC1(NN)CN1**
[CH2-]/[NH+]=C(/C)NN	25.6 ± 0.4	50.7 ± 0.5
CC(=N)CNN	-16.1 ± 0.4	59.4 ± 2.0
CC1=NC1.NN	27.7 ± 0.4	63.1 ± 0.4
C/N=C(\C)NN	-19.6 ± 0.4	67.9 ± 0.4
C/C(CN)=N/N	-20.6 ± 0.4	75.7 ± 0.4

---

**CCC#COCC**
C=C.CCC=C=O	-10.5 ± 0.3	34.5 ± 0.3
C/C=[O+]/[C-]=C/CC	41.5 ± 0.3	63.8 ± 0.3
C/C=[O+]\[C-]=C\CC	38.1 ± 0.3	66.1 ± 0.3

---

**C=C(C=C(C)C)NC**
CNC1=CC(C)(C)C1	7.1 ± 0.6	46.1 ± 0.6
C=C(C)[CH-]C(=C)[NH2+]C	51.0 ± 0.6	52.1 ± 0.6
C/N=C1\CC1C(C)C	19.3 ± 0.6	73.2 ± 2.1
C=C(NC)[C@@H]1C[C@H]1C	8.7 ± 0.6	75.4 ± 0.6

---

**C/N=C/O/C(C)=C(\C)OC**
C=C=C(C)OC.CNC=O	13.5 ± 0.7	58.5 ± 0.7
C=C(OC)C(C)=O.C=NC	10.8 ± 0.7	69.0 ± 0.8
C=C=C(C)O/C=N/C.CO	33.5 ± 0.7	80.4 ± 0.7

---

**CC(C)(Br)CN.CC(C)/C=C/Br**
CC(C)C(CBr)NCC(C)(C)Br	-19.6 ± 0.8	46.3 ± 0.9
Br.CC(C)/C=C/CC(C)(Br)CN	-4.0 ± 0.8	82.3 ± 0.9
CC(C)C[C@@H](Br)C[C@@](C)(Br)CN	-25.4 ± 0.8	94.6 ± 0.9

---

**COC[N+]#CCS**
C=O.C=[N+]=CCS	8.7 ± 0.5	26.8 ± 0.5
C=O.C[SH+]CC#N	4.0 ± 0.5	60.6 ± 0.5
COC/[NH+]=C1\CS1	-4.6 ± 0.5	77.4 ± 0.5
C=C=NC[O+](C)S	50.2 ± 0.5	77.8 ± 0.5

---

**C/C=C(\CC)C1C=N1**
CCC1=CC=NC1C	-45.1 ± 0.6	25.9 ± 2.1
CCC(=CC#N)CC	-46.5 ± 0.6	27.8 ± 2.1
[C-]#[N+]C/C(=C/C)CC	-20.4 ± 0.6	37.9 ± 0.6
C/C=C(/C=C=N)CC	-20.5 ± 0.6	42.8 ± 0.6
C=C/C(=C/C=N)CC	-27.2 ± 0.6	68.2 ± 0.6

---

**C=C1CN2[C@@H](C=O)[C@@]2(C)[SiH2]1**
C=C1C[N+](/C=C/[O-])=C(C)[SiH2]1	-1.0 ± 0.7	31.7 ± 0.7
C=C1C/N=C(C)\C=C/O[SiH2]1	-39.9 ± 0.7	43.6 ± 0.7
C=C=CN1[C@H]2CO[SiH2][C@]21C	-3.7 ± 0.7	56.2 ± 0.7
C=C1C=NC(C)(/C=C/O)[SiH2]1	-11.9 ± 0.7	57.4 ± 0.7
C[C@@]12[SiH]=C3C[C@@H](O)[C@@H]1N2C3	50.8 ± 2.1	63.2 ± 0.7